Substituent effects on [R]C(O)(CSC)OC, computed (gas phase, no zero-point energy; closed-shell steps only; lowest routes found; machine-learned potential, ±0.7 kcal/mol)

R = tert-butyl: COC(O)(CSC)C(C)(C)C → COC(=O)C(C)(C)C.CSC

barrier, kcal/mol
COC(O)(CSC)C(C)C → COC(=O)C(C)C.CSC: 73.8
COC(O)(CSC)C(C)(C)C → COC(=O)C(C)(C)C.CSC: 74.0
COC(O)(CF)CSC → COC(=O)CF.CSC: 79.4
COC(O)CSC → COC=O.CSC: 80.9
COC(O)(CSC)c1cccs1 → COC(=O)c1cccs1.CSC: 85.5